Computed reactant, transition state and product (gas phase, electronic energies; machine-learned potential, ±0.7 kcal/mol)

C[C@@H]1CC(=O)C(=S)[C@]1(C)Cl → C=C1C(=S)C(=O)CC1C.Cl (loss of hydrogen chloride)

19
reactant, positions in Å
C -0.138 0.618 1.880
C -0.305 -0.193 0.610
C 0.342 -1.578 0.652
C 0.500 -1.973 -0.801
O 0.725 -3.068 -1.242
C 0.297 -0.717 -1.643
S 0.097 -0.696 -3.238
C 0.244 0.451 -0.679
C -0.495 1.672 -1.161
Cl 1.992 0.884 -0.432
H -0.597 1.601 1.793
H 0.917 0.750 2.113
H -0.611 0.099 2.712
H -1.374 -0.323 0.409
H -0.236 -2.323 1.194
H 1.337 -1.525 1.100
H -0.079 2.020 -2.102
H -0.429 2.468 -0.425
H -1.543 1.418 -1.322

19
transition state, 49.6 kcal/mol above the reactant
C -0.547 0.556 1.774
C -0.588 -0.332 0.543
C 0.325 -1.566 0.592
C 0.693 -1.857 -0.849
O 1.183 -2.861 -1.288
C 0.288 -0.651 -1.683
S 0.311 -0.542 -3.297
C -0.283 0.335 -0.759
C -0.402 1.696 -1.046
Cl 2.359 0.900 -0.229
H -1.264 1.373 1.711
H 0.456 0.968 1.888
H -0.789 -0.033 2.656
H -1.621 -0.684 0.388
H -0.141 -2.435 1.052
H 1.242 -1.323 1.129
H -0.386 1.973 -2.094
H 0.779 1.749 -0.702
H -0.972 2.317 -0.369

19
product, 14.2 kcal/mol relative to the reactant
C -0.641 0.546 1.747
C -0.720 -0.357 0.530
C 0.272 -1.527 0.551
C 0.500 -1.880 -0.904
O 0.881 -2.928 -1.351
C 0.150 -0.644 -1.728
S 0.436 -0.496 -3.314
C -0.444 0.329 -0.796
C -0.656 1.618 -1.094
Cl 2.958 1.213 0.008
H -1.385 1.340 1.705
H 0.347 1.003 1.822
H -0.820 -0.026 2.657
H -1.729 -0.774 0.463
H -0.056 -2.391 1.122
H 1.233 -1.190 0.952
H -0.422 1.988 -2.085
H 1.806 1.451 -0.497
H -1.065 2.308 -0.371

Bond lengths, start to saddle to product (Å; atoms in order): C8-Cl10 1.82, 2.75, 3.61; C9-H18 1.09, 1.23, 2.54; Cl10-H18 2.89, 1.86, 1.28